Calculated reaction energies (gas phase, no zero-point energy; reactants and products apart; ±0.7 kcal/mol)

reactant: CC[C@H](C(Cl)=C=O)[C@H](C)F
product: CC/C(=C/C(=O)Cl)C(C)F
reaction energy: -19.9 kcal/mol

reactant: CB1CCOC1.NCC(O)(F)F
product: COCCB(C)OC(F)(F)CN
reaction energy: -34.5 kcal/mol

reactant: CB1CCOC1.NCC(O)(F)F
product: C.NCC(F)(F)OB1CCOC1
reaction energy: -26.0 kcal/mol

reactant: C=N/C(N)=C1\CCN1C
product: CN1CCC12CN=C2N
reaction energy: -4.3 kcal/mol

reactant: C=N/C(N)=C1\CCN1C
product: C/N=C(\[NH-])C1=[N+](C)CC1
reaction energy: 13.6 kcal/mol

reactant: C=N/C(N)=C1\CCN1C
product: C=NC(=N)C1CCN1C
reaction energy: -5.2 kcal/mol